Computed reactant, transition state and product (gas phase, electronic energies; machine-learned potential, ±0.8 kcal/mol)

CS(=O)(=O)Cc1ccc(F)cc1 → CS(=O)(O)=Cc1ccc(F)cc1 ([1,3] hydrogen shift)

21
reactant, positions in Å
C -0.928 0.995 -0.948
S 0.573 1.728 -1.586
C 1.621 0.350 -1.933
O 0.239 2.365 -2.825
O 1.179 2.486 -0.529
C -0.707 0.070 0.209
C -0.905 -1.301 0.051
C -0.689 -2.182 1.104
C -0.269 -1.665 2.314
F -0.057 -2.506 3.338
C -0.061 -0.311 2.509
C -0.283 0.556 1.448
H -1.519 1.872 -0.678
H -1.411 0.497 -1.786
H 1.820 -0.194 -1.014
H 2.539 0.786 -2.324
H 1.153 -0.282 -2.682
H -1.238 -1.687 -0.903
H -0.844 -3.246 0.997
H 0.266 0.047 3.473
H -0.111 1.615 1.573

21
transition state, 66.4 kcal/mol above the reactant
C -0.926 1.097 -0.813
S 0.496 1.849 -1.432
C 1.807 0.673 -1.418
O -0.036 1.864 -2.875
O 0.999 3.112 -0.973
C -0.732 0.019 0.205
C -1.028 -1.305 -0.121
C -0.855 -2.332 0.801
C -0.369 -2.015 2.056
F -0.193 -2.999 2.952
C -0.060 -0.717 2.422
C -0.252 0.296 1.490
H -1.552 1.922 -0.465
H -0.900 1.232 -2.389
H 2.193 0.602 -0.405
H 2.562 1.067 -2.094
H 1.430 -0.286 -1.764
H -1.412 -1.527 -1.108
H -1.092 -3.358 0.562
H 0.313 -0.515 3.414
H -0.025 1.318 1.764

21
product, 44.4 kcal/mol relative to the reactant
C -0.344 1.461 -0.065
S 0.311 1.768 -1.504
C 1.885 1.021 -1.802
O -0.430 0.897 -2.637
O 0.363 3.154 -1.861
C -0.438 0.151 0.569
C -0.362 -1.071 -0.114
C -0.444 -2.285 0.563
C -0.620 -2.279 1.931
F -0.703 -3.451 2.588
C -0.718 -1.098 2.644
C -0.622 0.104 1.960
H -0.499 2.371 0.492
H -1.380 0.999 -2.484
H 2.600 1.625 -1.251
H 2.093 1.038 -2.867
H 1.867 0.004 -1.419
H -0.259 -1.092 -1.190
H -0.385 -3.225 0.033
H -0.860 -1.126 3.713
H -0.686 1.032 2.513

Changing bonds at start, saddle and product (Å; atoms numbered as listed): C1–H14 1.09, 1.58, 2.67; O4–H14 2.70, 1.18, 0.97